O=C/C=C\Cc1ccccc1 with 5 partners: lowest calculated barriers found (electronic energies, gas phase; relative to separate molecules; from a machine-learned potential)

| partner | products | barrier (eV) | reaction energy (eV) |
|---|---|---|---|
| hydrogen cyanide | N=CC(C=O)/C=C/c1ccccc1 | 1.45 ± 0.04 | -0.38 ± 0.04 |
| hydrogen bromide | O=CCC(Br)Cc1ccccc1 | 1.40 ± 0.04 | -0.88 ± 0.04 |
| silane | O/C=C\C([SiH3])Cc1ccccc1 | 1.66 ± 0.04 | -0.88 ± 0.04 |
| ozone | O=C(/C=C\Cc1ccccc1)OOO | 0.61 ± 0.09 | -2.81 ± 0.03 |
| methanol | COC(CC=O)Cc1ccccc1 | 1.84 ± 0.02 | -0.75 ± 0.02 |